[1,4] shift of a group, calculated (electronic energies, gas phase; closed-shell steps only)

(barrier, reaction energy; kJ/mol)
COC[CH+]C1CC1 → C[O+]1CC=CCC1: 86 ± 1, -94 ± 1
O=C=C(Cl)SN(O)CCl → [O-]/C(O)=C(Cl)/[S+]=N/CCl: 146 ± 3, -154 ± 3
C=NC(=C=C=O)C(=N)F → C=NC(=C=C([O-])F)C#[NH+]: 204 ± 3, +128 ± 3
N=C(F)N=C=S → N=C=N[C]SF: 286 ± 2, +216 ± 2